Isomers by computed energy, kcal/mol (electronic energies, gas phase; best shapes found; from a machine-learned potential, ±0.6 kcal/mol)

| isomer | energy |
|---|---|
| O=C1CCC(=O)S1 | 0.0 |
| O=C1CCC(=S)O1 | 8.0 |
| O=C1CC=C(O)S1 | 17.4 |
| O=C=CCC(=O)S | 30.6 |

| isomer | energy |
|---|---|
| CC1(C(BF)CCO)CC1 | 0.0 |
| BCC/C(C)=C(/F)CCO | 43.2 |
| C=[O+][BH2-]C(C)(F)C1(C)CC1 | 51.2 |
| BC(F)(CCO)C1(C)CC1 | 53.6 |